Computed reactions and their energies (gas phase, no zero-point energy; relative to separate molecules; products in contact; machine-learned potential, ±0.9 kcal/mol)

Start: O=NC1=COC1.OC(Br)C(=S)Br

| product | reaction energy (kcal/mol) |
|---|---|
| O/C(Br)=C(\[S-])Br.O=[NH+]C1=COC1 | 4.4 |
| O=NC1=CO[C@H]1S[C@@H](Br)[C@H](O)Br | -16.4 |